Calculated reactions, lowest barriers found (gas phase, electronic energies; relative to separate molecules; products apart, ions in contact; closed-shell steps only; from a machine-learned potential)

reaction, barrier, reaction energy (kJ/mol)
C=C(C)CCC(Cl)CC(C)=O -> CC1=CC(Cl)CCC(C)(C)O1 | 198 ± 3 | -1 ± 3
C=C(C)CCC(Cl)CC(C)=O -> C=C(C)CC/C=C/C(C)=O.Cl | 223 ± 3 | 75 ± 3
C=C(C)CCC(Cl)CC(C)=O -> C=C(C)C/C=C\CC(C)=O.Cl | 229 ± 3 | 87 ± 3
C=C(C)CCC(Cl)CC(C)=O -> C=C(C)CCC(C)Cl.C=C=O | 395 ± 3 | 112 ± 3
C=C(C)CCC(Cl)CC(C)=O -> C.C#CCCC(Cl)CC(C)=O | 498 ± 3 | 142 ± 3
C#CC(=C=O)C(C)O -> C#CC#CO.CC=O | 196 ± 1 | 179 ± 1
C#CC(=C=O)C(C)O -> C=C=C=C=O.CC=O | 198 ± 1 | 80 ± 1
C#CC(=C=O)C(C)O -> C=C=C=C=O.C=CO | 258 ± 1 | 119 ± 1
C#CC(=C=O)C(C)O -> C#CC=C=O.CC=O | 259 ± 1 | 63 ± 1
C#CC(=C=O)C(C)O -> C#CC#CO.C=CO | 261 ± 1 | 218 ± 1
C#CC(=C=O)C(C)O -> C#C[C@H]1C(=O)O[C@H]1C | 269 ± 1 | -61 ± 1
C#CC(=C=O)C(C)O -> CC1OC=C=C1C=O | 441 ± 1 | 99 ± 1
C=CSC/N=N\S/N=N/C -> C/N=N/[S-].C=C[S+]=C.N#N | 85 ± 3 | -14 ± 9
C=CSC/N=N\S/N=N/C -> C=NN(CC=S)S/N=N/C | 166 ± 3 | -6 ± 3
C=CSC/N=N\S/N=N/C -> C=CSC/N=N\SNN=C | 280 ± 3 | 8 ± 3
C=C1N=CN=N1.CN1CC1(Cl)Br -> C=C1[N-]C=NN1.C[N+]1=CC1(Cl)Br | 165 ± 9 | 131 ± 9
C=C1N=CN=N1.CN1CC1(Cl)Br -> C=C1N=CN[N-]1.C=[N+]1CC1(Cl)Br | 178 ± 9 | 103 ± 9
COPCN(C)N -> C/N=C/POC.N | 256 ± 2 | -51 ± 2
COPCN(C)N -> C=NCPOC.N | 300 ± 2 | -40 ± 2
COPCN(C)N -> COCPN(C)N | 315 ± 3 | 46 ± 2
C=C=C(C=C)C(N)CC -> C#C/C(=C\C)C(N)CC | 207 ± 3 | -9 ± 3
C=C=C(C=C)C(N)CC -> C=CC#CC.CCC=N | 213 ± 3 | 74 ± 3
C=C=C(C=C)C(N)CC -> C=C=C=CC.CCC=N | 248 ± 3 | 118 ± 3
C=C=C(C=C)C(N)CC -> C/C=C\N.C=CC#CC | 256 ± 3 | 81 ± 3
C=C=C(C=C)C(N)CC -> C=C1CCC(N)/C1=C/C | 299 ± 9 | -119 ± 3
C=C=C(C=C)C(N)CC -> C=C=C1CCCCC1N | 427 ± 3 | -77 ± 3
C#C[C@]12C[C@H]1[C@@]2([SiH3])Br -> C#C/C(C=C)=C(/[SiH3])Br | 160 ± 2 | -101 ± 2
C#C[C@]12C[C@H]1[C@@]2([SiH3])Br -> C#CC(=C)/C=C(\[SiH3])Br | 178 ± 2 | -93 ± 2
C#C[C@]12C[C@H]1[C@@]2([SiH3])Br -> Br.C#C[C@]12C[C@H]1C2=[SiH2] | 203 ± 2 | 185 ± 2
C#C[C@]12C[C@H]1[C@@]2([SiH3])Br -> C=C=C1CC1C(=[SiH2])Br | 204 ± 2 | 54 ± 2
C=CCC(Cl)CCCOC -> C=CC.COCC/C=C\Cl | 267 ± 3 | 104 ± 3
C=CCC(Cl)CCCOC -> COC[C@H]1C[C@@H](Cl)C[C@@H]1C | 392 ± 3 | -77 ± 3